[R]CN=C=S with imidazole (addition): calculated barriers for 6 substituents R (gas phase, electronic energies; relative to separate molecules; lowest routes found; from a machine-learned potential, ±0.8 kcal/mol)

R = carboxy: O=C(O)CN=C=S.c1c[nH]cn1 → O=C(O)/C=N\C(=S)C1CN=CN1

| R | barrier relative to R = H (kcal/mol) | reaction energy (kcal/mol) |
|---|---|---|
| carboxy | -3 | 13 |
| fluoro | -4 | 5 |
| H | 0 | 13 |
| methyl | -3 | 9 |
| acetyl | -4 | 13 |
| dimethylphosphino | -2 | 12 |
(R = H: 46 kcal/mol)